Calculated reaction path (gas phase, electronic energies; ±0.5 kcal/mol)

CCONC(C)=N → CC(=N)N.CC=O (loss of acetaldehyde)

Start (Å)
C -1.5 1.2 1.7
C -1.8 0.3 0.6
O -1.1 0.7 -0.6
N 0.3 0.5 -0.4
C 0.8 -0.7 -0.9
C 2.3 -0.6 -1.1
N 0.1 -1.7 -1.1
H -2.1 0.9 2.6
H -1.9 2.2 1.5
H -0.5 1.3 2.0
H -2.8 0.3 0.3
H -1.5 -0.7 0.9
H 0.8 1.3 -0.7
H 2.8 -0.1 -0.3
H 2.5 -0.1 -2.0
H 2.7 -1.6 -1.1
H 0.6 -2.5 -1.4

Saddle point (Å), 38.0 kcal/mol above the start
C -2.1 0.9 1.4
C -1.4 0.5 0.1
O -0.4 1.3 -0.2
N 1.2 0.7 0.5
C 1.2 -0.5 -0.1
C 1.9 -0.7 -1.4
N 0.4 -1.3 0.5
H -2.8 0.1 1.7
H -2.6 1.8 1.3
H -1.4 0.9 2.2
H -2.0 0.2 -0.7
H -0.8 -0.6 0.4
H 1.8 1.4 -0.1
H 3.0 -0.4 -1.4
H 1.5 -0.1 -2.2
H 1.9 -1.7 -1.7
H 0.3 -2.2 -0.1

Product (Å), -38.6 kcal/mol from the start
C -1.4 1.8 0.7
C -1.5 1.2 -0.6
O -0.6 1.5 -1.5
N 1.1 -0.4 1.5
C 0.9 -0.9 0.3
C 1.7 -0.8 -0.9
N -0.3 -1.7 0.2
H -1.1 1.0 1.4
H -2.4 2.2 1.0
H -0.7 2.6 0.8
H -2.3 0.5 -0.8
H -0.7 -2.0 1.0
H 2.0 0.1 1.4
H 2.5 -0.2 -0.8
H 1.1 -0.4 -1.7
H 2.0 -1.8 -1.3
H -0.3 -2.3 -0.6

Bond lengths, start to saddle to product (Å; atoms in order): C2-H12 1.09, 1.23, 3.69; O3-N4 1.40, 1.90, 3.93; N7-H12 2.68, 1.47, 1.01